Easiest reactions found, calculated (gas phase, no zero-point energy; reactants and products apart; closed-shell steps only; machine-learned potential)

Start: CCNSO.CN1CB(N)C1

| product | barrier (kJ/mol) | reaction energy (kJ/mol) | kind |
|---|---|---|---|
| CN(C)CB(N)CCNSO | 224 ± 3 | -124 ± 3 |  |

---

Start: C=C(NO)OC1=C(C)C1C

| product | barrier (kJ/mol) | reaction energy (kJ/mol) | kind |
|---|---|---|---|
| C=C(NO)O[C]/C(C)=C\C | 122 ± 3 | 41 ± 3 | ring opening |
| C=C=NO.C[C@@H]1C(=O)[C@@H]1C | 202 ± 3 | 10 ± 3 |  |
| CC1=C(O/C(C)=N\O)C1C | 219 ± 3 | -62 ± 3 | [1,3] hydrogen shift |
| CC1=C(C)C12OC2(C)NO | 272 ± 3 | -17 ± 3 |  |
| C.C=C(NO)OC1=CC1=C | 389 ± 9 | 111 ± 3 | loss of methane |

---

Start: CSC1(F)CO1.NOCC(O)O

| product | barrier (kJ/mol) | reaction energy (kJ/mol) | kind |
|---|---|---|---|
| CS[C@@](O)(F)CO[C@H](O)CON | 169 ± 4 | -132 ± 4 |  |
| CSC(F)OCNOCC(O)O | 300 ± 4 | -112 ± 4 |  |

---

Start: C#CC(=S)CC1CC1

| product | barrier (kJ/mol) | reaction energy (kJ/mol) | kind |
|---|---|---|---|
| C#C/C(S)=C/C1CC1 | 266 ± 2 | 5 ± 2 | [1,3] hydrogen shift |
| C=C1CC1.C=C=C=S | 280 ± 2 | 155 ± 2 |  |
| C#CC(=C)S.C1=CC1 | 283 ± 2 | 229 ± 2 |  |
| C=C1C(=S)C[C@@H]2C[C@H]12 | 292 ± 9 | -151 ± 2 |  |
| C1CC12CC1=C(C2)S1 | 320 ± 2 | 95 ± 2 |  |
| SC1=C=C[C@@H]2C[C@@H]2C1 | 332 ± 2 | 4 ± 2 |  |

---

Start: C1=CCNOC=1.OC1=C(Cl)OC1

| product | barrier (kJ/mol) | reaction energy (kJ/mol) | kind |
|---|---|---|---|
| O=C1COC1(Cl)C1=CONCC1 | 54 ± 4 | -371 ± 4 | addition |

---

Start: C/C=C(/CC)CCF

| product | barrier (kJ/mol) | reaction energy (kJ/mol) | kind |
|---|---|---|---|
| C=C/C(=C\C)CC.F | 259 ± 2 | 41 ± 2 | loss of hydrogen fluoride |
| C=CC(=C)CC.CF | 347 ± 9 | 99 ± 2 | loss of fluoromethane |

---

Start: CC(BN)(C=C=O)CNO

| product | barrier (kJ/mol) | reaction energy (kJ/mol) | kind |
|---|---|---|---|
| CC1(BN)CNOC(=O)C1 | 203 ± 3 | -122 ± 3 |  |
| CC(BN)(C=N)C=C=O.O | 240 ± 3 | -119 ± 3 | loss of water |
| CC1(CNO)BNC(=O)C1 | 247 ± 3 | -118 ± 3 |  |
| CC1(CNO)BNC(O)=C1 | 258 ± 3 | -33 ± 3 |  |
| C=NO.CC1(BN)CC1=O | 264 ± 3 | 107 ± 3 |  |

---

Start: C/C=C(Cl)/C(=C/F)C(N)Cl

| product | barrier (kJ/mol) | reaction energy (kJ/mol) | kind |
|---|---|---|---|
| C/C=C(Cl)/C(C=N)=C/F.Cl | 97 ± 3 | 59 ± 3 | loss of hydrogen chloride |
| C=C/C(Cl)=C(\CF)C(N)Cl | 298 ± 3 | 13 ± 3 | [1,5] hydrogen shift |
| C[C@@H]1N[C@@H](Cl)/C(=C\F)[C@H]1Cl | 343 ± 3 | -48 ± 3 |  |

---

Start: CN(O)C(C)(F)C(S)(S)C#N

| product | barrier (kJ/mol) | reaction energy (kJ/mol) | kind |
|---|---|---|---|
| CN(O)C(C)(F)C(=S)C#N.S | 163 ± 3 | 59 ± 3 | loss of hydrogen sulfide |
| C=NC(C)(F)C(S)(S)C#N.O | 247 ± 3 | -110 ± 3 | loss of water |
| CN1OC(=N)C(S)(S)C1(C)F | 264 ± 3 | -53 ± 3 |  |
| C=C(F)C(S)(S)C#N.CNO | 308 ± 3 | 115 ± 3 |  |
| CC(F)C(S)(S)C#N.CN=O | 473 ± 3 | 102 ± 3 |  |

---

Start: C=N[C@@H]1/C(=C(\O)F)[C@H]1PC

| product | barrier (kJ/mol) | reaction energy (kJ/mol) | kind |
|---|---|---|---|
| C=[NH+][C@@H]1/C(=C(\[O-])F)[C@H]1PC | 74 ± 3 | 65 ± 3 | [1,5] hydrogen shift |

---

Start: C=C1C/C(=N/C)C/C1=N/N

| product | barrier (kJ/mol) | reaction energy (kJ/mol) | kind |
|---|---|---|---|
| C=N[C@@]12CC(=C)[C@]1(NN)C2 | 256 ± 3 | 190 ± 3 |  |
| C/N=C1/C[C@@H]2C[C@]2(N=N)C1 | 273 ± 3 | 42 ± 3 |  |
| C=C1C=C(NC)C/C1=N/N | 282 ± 3 | -21 ± 3 | [1,3] hydrogen shift |

---

Start: N/C(S)=C\CF.N[C@@H]1SC[C@@H]1F

| product | barrier (kJ/mol) | reaction energy (kJ/mol) | kind |
|---|---|---|---|
| N[C@](S)(CCF)N[C@@H]1SC[C@@H]1F | 216 ± 4 | -74 ± 4 | addition |